Isomers by computed energy, kcal/mol (gas phase, no zero-point energy; best shapes found; machine-learned potential, ±0.7 kcal/mol)

| isomer | energy |
|---|---|
| C=CCC/C(=C\C)S(C)=O | 0.0 |
| C=CC(C/C=C\C)S(C)=O | 2.2 |
| C=CCCC(C=C)S(C)=O | 2.8 |
| [CH2-]/C=C1\CCCCO[S+]1C | 19.8 |
| C=CC1CCCCO[S+]1[CH2-] | 23.1 |
| C=CCC[C-](C=C)[S+](C)O | 25.4 |
| C=CCCC(C=C)[S+]([CH2-])O | 30.7 |

---

| isomer | energy |
|---|---|
| CC[C@@H]1CC(Cl)=CC[C@@H]1C | 0.0 |
| CCC1CCCC=C(Cl)C1 | 5.5 |
| C=C[C@@H]1CCCC[C@H](Cl)C1 | 8.6 |
| C=C[C@H](CC)C[C@@H](Cl)C=C | 24.8 |